Isomers by computed energy, kJ/mol (gas phase, electronic energies; best shapes found; from a machine-learned potential)

| isomer | energy |
|---|---|
| O=CNOC(O)(Cl)C=O | 0 |
| O=C[C@@]1(Cl)ON[C@@H](O)O1 | 14 ± 3 |
| O[C@H]1O[C@@H]2NO[C@@]1(Cl)O2 | 25 ± 3 |
| NOC(Cl)(C=O)OC=O | 26 ± 3 |

---

| isomer | energy |
|---|---|
| O=C1CC(F)C1=P | 0 |
| C=C1OP/C1=C\F | 3 ± 2 |
| FC1CC23O[PH]2=C13 | 124 ± 2 |
| F[C@@H]1C[C@]23OP2[C@@H]13 | 160 ± 9 |

---

| isomer | energy |
|---|---|
| C[C@@H]1SCCO[C@@H]1O | 0 |
| C[C@@H](O)[C@H]1OCCS1 | 27 ± 2 |
| C/C(O)=C/SCCO | 45 ± 2 |
| C=CS[C@H](O)[C@@H](C)O | 76 ± 2 |
| C=CO[C@@H](S)[C@@H](C)O | 96 ± 2 |
| C/C(O)=C\OCCS | 109 ± 2 |

---

| isomer | energy |
|---|---|
| CC[C@@H]1OCC[SiH2][C@H]1Cl | 0 |
| CCC(=O)C(Cl)CC[SiH3] | 10 ± 3 |
| CC/C(=C\Cl)OCC[SiH3] | 96 ± 3 |
| CC/C(=[C-]\Cl)[OH+]CC[SiH3] | 419 ± 3 |

---

| isomer | energy |
|---|---|
| C#C/C(C)=C(/N)C=O | 0 |
| CC1=C=COC=C1N | 106 ± 2 |
| CC1=C(N)COC#C1 | 268 ± 2 |

---

| isomer | energy |
|---|---|
| CC[Si](N)(CO)C(=O)Br | 0 |
| CC[C@](O)(Br)[Si@]1(N)CO1 | 28 ± 3 |
| N[Si@@]1(CO)CC[C@]1(O)Br | 76 ± 3 |

---

| isomer | energy |
|---|---|
| C[C@@H]1CC[C@@H](Cl)SC1 | 0 |
| CC[C@@H]1CC[C@@H](Cl)S1 | 5 ± 2 |
| CC(C=S)CCCCl | 76 ± 2 |
| CC(CS)C/C=C\Cl | 85 ± 2 |

---

| isomer | energy |
|---|---|
| C=C1N=C(OC)N=CN1 | 0 |
| C=C/N=C(\N=C=N)OC | 97 ± 3 |
| C=C=N/C(=N\C=N)OC | 156 ± 3 |
| COC1(N=C=N)N=C1C | 204 ± 3 |

---

| isomer | energy |
|---|---|
| C=C1O[C@@H](C)N(C)[C@@H]1C | 0 |
| C/C=C(\O)CC/C=N\C | 33 ± 3 |
| C/C=C(/O)CC/C=N\C | 33 ± 3 |
| C=CN(C)C(C)C(=C)O | 41 ± 3 |

---

| isomer | energy |
|---|---|
| CCC(C)(N)PB(C)C | 0 |
| CCC(N)(P)CB(C)C | 28 ± 3 |
| CCC1=[PH2]C[B-](C)(C)[NH2+]1 | 80 ± 3 |